Calculated relative energies of isomers, kcal/mol (electronic energies, gas phase; best shapes found; ±0.5 kcal/mol)

N#CCCC(=S)Cl  0.0
C=C(Cl)SCC#N  9.1
S=C(Cl)CC1=NC1  41.5
S/C(Cl)=C/C1=NC1  43.0
S[C@]1(Cl)C[C@]12C=N2  66.1

C=N/C=C/C(=C)S  0.0
C=CS/C=C/N=C  6.4
C=NCC1SC1=C  10.4
C=NC/C=C1/CS1  12.1
C=C=C(S)CN=C  18.5
C=NCC1CC1=S  21.3
C#CC(S)CN=C  21.5
C=NCCC1=CS1  32.3

O=C1CSC2COC(O)=C12  0.0
CSC1COC(=O)C1=C=O  2.8
CS/C=C\OC(=O)C=C=O  16.2
CSC(C=O)C(=C=O)C=O  18.9
CSC(=C=C=O)COC=O  34.9

C=C1SCN=C1N  0.0
C=C1SCNC1=N  7.7
C=C(C#N)SCN  15.5
C=NC(=N)C(=C)S  27.1
C1NC2=C(CN2)S1  49.8

CC(CBr)OC/C=C\N  0.0
CC(CBr)OCCC=N  0.1
C[C@H](CBr)O[C@@H]1CCN1  9.4

CB1C=C(C)CP1  0.0
CC#CB(C)PC  25.5
C/C=C1\B(C)P1C  35.6